Computed reactions and barriers (gas phase, electronic energies; products apart; closed-shell steps only; from a machine-learned potential)

N#C[C:1](COc1ccccc1)([NH2:2])[CH2:3]C=[CH2:4] → C(=[CH2:3])[CH3:4].N#C[C:1](COc1ccccc1)=[NH:2] (loss of propene): broken C1-C3, N2-H5; formed C4-H5; barrier 215 ± 4 kJ/mol, energy change 88 ± 4 kJ/mol

CC#C[C:1](C#N)([NH2:2])[CH2:3][Br:4] → CC#C[C:1](C#N)([CH2:3][NH2:2])[Br:4] (rearrangement): broken C1-N2, C3-Br4; formed C1-Br4, N2-C3; barrier 221 ± 3 kJ/mol, energy change 4 ± 3 kJ/mol

N#C[C:1](C#C[CH3:3])(CBr)[NH2:2] → N#C[C:1](=C=C=[CH2:3])CBr.[NH3:2] (loss of ammonia): broken C1-N2, C3-H4; formed N2-H4; barrier 277 ± 3 kJ/mol, energy change 90 ± 3 kJ/mol

NC(CBr)([C:1]#[N:2])[C:3]#C[CH3:4] → NC1(CBr)[C:1](=[NH:2])[C:3]1=C=[CH2:4] (rearrangement): broken C4-H5; formed C1-C3, N2-H5; barrier 291 ± 3 kJ/mol, energy change 171 ± 3 kJ/mol

N#C[CH:1]([NH2:2])[CH2:3]C(O)=[O:4] → N#C[CH:1]=[NH:2].OC(=[CH2:3])[OH:4] (fragmentation): broken C1-C3, N2-H5; formed O4-H5; barrier 227 ± 2 kJ/mol, energy change 203 ± 2 kJ/mol

N#CC(C[C:2](O)=[O:3])[NH2:1] → N#CC1C[C:2](O)([OH:3])[NH:1]1 (rearrangement): broken N1-H4; formed N1-C2, O3-H4; barrier 260 ± 2 kJ/mol, energy change 106 ± 2 kJ/mol

N#CC(N)[CH2:1][C:2](=O)[OH:3] → N#CC(N)[CH3:1].O=[C:2]=[O:3] (loss of carbon dioxide): broken C1-C2, O3-H4; formed C1-H4; barrier 323 ± 2 kJ/mol, energy change -29 ± 2 kJ/mol

N#CC(N)[CH2:1]C(O)=[O:2] → N#CC(N)[CH:1]=C(O)[OH:2] ([1,3] hydrogen shift): broken C1-H3; formed O2-H3; barrier 323 ± 2 kJ/mol, energy change 83 ± 2 kJ/mol

N#CC(N)[CH2:1][C:2](=O)[OH:3] → N#CC(N)[CH:1]=[C:2]=O.[OH2:3] (loss of water): broken C1-H4, C2-O3; formed O3-H4; barrier 334 ± 2 kJ/mol, energy change 163 ± 2 kJ/mol

C[CH2:2]CC(N)(C#[N:1])CCl → C[C@@H:2]1C[C@](N)(CCl)[C][NH:1]1 (rearrangement): broken C2-H3; formed N1-C2, N1-H3; barrier 383 ± 3 kJ/mol, energy change 137 ± 3 kJ/mol

NC(CCl)(CC[CH3:3])[C:1]#[N:2] → NC1(CCl)CC[CH2:3][C:1]1=[NH:2] (rearrangement): broken C3-H4; formed C1-C3, N2-H4; barrier 404 ± 3 kJ/mol, energy change -14 ± 3 kJ/mol

C[CH2:3]CC(N)(CCl)[C:1]#[N:2] → C[C@@H:3]1C[C@](N)(CCl)[C:1]1=[NH:2] (rearrangement): broken C3-H4; formed C1-C3, N2-H4; barrier 426 ± 3 kJ/mol, energy change 70 ± 3 kJ/mol

COC[C:1](C#N)([NH2:2])[CH2:3]F → COC/[C:1](C#N)=[CH:3]\F.[NH3:2] (loss of ammonia): broken C1-N2, C3-H4; formed N2-H4; barrier 313 ± 3 kJ/mol, energy change 67 ± 3 kJ/mol

COC[C:1](C#N)([NH2:2])[CH2:3]F → COC[C:1](C#N)=[NH:2].F[CH3:3] (loss of fluoromethane): broken C1-C3, N2-H4; formed C3-H4; barrier 337 ± 9 kJ/mol, energy change 93 ± 3 kJ/mol

NC(CF)(CO[CH3:3])[C:1]#[N:2] → NC1(CF)CO[CH2:3][C:1]1=[NH:2] (rearrangement): broken C3-H4; formed C1-C3, N2-H4; barrier 411 ± 3 kJ/mol, energy change -9 ± 3 kJ/mol

CC([C:1](N)(C#N)[CH2:2][CH2:4]O)=[CH2:3] → CC(=[C:1](N)C#N)[CH3:3].O[CH:4]=[CH2:2] (fragmentation): broken C1-C2, C4-H5; formed C3-H5; barrier 230 ± 3 kJ/mol, energy change 66 ± 3 kJ/mol

C=C(C)C(CCO)([NH2:1])[C:2]#[N:3] → C=C(C)C1(CCO)[NH:1][C:2]1=[NH:3] (rearrangement): broken N1-H4; formed N1-C2, N3-H4; barrier 409 ± 3 kJ/mol, energy change 133 ± 3 kJ/mol

C=C(C)C(N)(C#N)[CH2:1][CH2:2][OH:3] → C=C(C)C(N)(C#N)[CH3:1].[CH2:2]=[O:3] (loss of formaldehyde): broken C1-C2, O3-H4; formed C1-H4; barrier 413 ± 3 kJ/mol, energy change 84 ± 3 kJ/mol

C=C(C)[C:1](C#N)([NH2:2])[CH2:3]CO → C=C(C)[C:1](C#N)=[NH:2].OC[CH3:3] (loss of ethanol): broken C1-C3, N2-H4; formed C3-H4; barrier 468 ± 3 kJ/mol, energy change 73 ± 3 kJ/mol

CC(N)(CC[OH:3])[C:1]#[N:2] → CC1(N)CC[O:3][C:1]1=[NH:2] (rearrangement): broken O3-H4; formed C1-O3, N2-H4; barrier 261 ± 2 kJ/mol, energy change -29 ± 2 kJ/mol

CC(N)(C#N)[CH2:1][CH2:2][OH:3] → CC(N)(C#N)[CH:1]=[CH2:2].[OH2:3] (loss of water): broken C1-H4, C2-O3; formed O3-H4; barrier 294 ± 2 kJ/mol, energy change 51 ± 2 kJ/mol

N#C[C:1](CCO)([NH2:2])[CH3:3] → N#C[C:1](CCO)=[CH2:3].[NH3:2] (loss of ammonia): broken C1-N2, C3-H4; formed N2-H4; barrier 295 ± 2 kJ/mol, energy change 65 ± 2 kJ/mol

CC(N)(C#[N:1])C[CH2:2]O → C[C@]1(N)[C][NH:1][C@@H:2](O)C1 (rearrangement): broken C2-H3; formed N1-C2, N1-H3; barrier 368 ± 3 kJ/mol, energy change 135 ± 2 kJ/mol

CC(N)(C#N)[CH2:1][CH2:2][OH:3] → CC(N)(C#N)[CH3:1].[CH2:2]=[O:3] (loss of formaldehyde): broken C1-C2, O3-H4; formed C1-H4; barrier 400 ± 2 kJ/mol, energy change 73 ± 2 kJ/mol

C[C:1](C#N)([NH2:2])[CH2:3]CO → C[C:1](C#N)=[NH:2].OC[CH3:3] (loss of ethanol): broken C1-C3, N2-H4; formed C3-H4; barrier 456 ± 2 kJ/mol, energy change 82 ± 2 kJ/mol

N#C[C:1](CF)([NH2:2])[CH2:3]c1ccncc1 → N#C[C:1](CF)=[NH:2].c1cc([CH3:3])ccn1 (fragmentation): broken C1-C3, N2-H4; formed C3-H4; barrier 438 ± 4 kJ/mol, energy change 89 ± 4 kJ/mol

CC(C)C[C:1](C)([NH2:2])[C:3]#[N:4] → CC(C)C[C:1](C)=[NH:2].[C-:3]#[NH+:4] (fragmentation): broken C1-C3, N2-H5; formed N4-H5; barrier 204 ± 3 kJ/mol, energy change 151 ± 3 kJ/mol

C[C:1](N)(C#[N:2])[CH2:3][CH:4](C)C → C[C:1](N)=C=[NH:2].C[C:4](C)=[CH2:3] (fragmentation): broken C1-C3, C4-H5; formed N2-H5; barrier 297 ± 3 kJ/mol, energy change 213 ± 3 kJ/mol

CC(C)[CH2:3][C:1](C)(C#N)[NH2:2] → CC(C)/[CH:3]=[C:1](\C)C#N.[NH3:2] (loss of ammonia): broken C1-N2, C3-H4; formed N2-H4; barrier 313 ± 3 kJ/mol, energy change 53 ± 3 kJ/mol

CC(C)C[C:1](C#N)([NH2:2])[CH3:3] → CC(C)C[C:1](C#N)=[CH2:3].[NH3:2] (loss of ammonia): broken C1-N2, C3-H4; formed N2-H4; barrier 315 ± 3 kJ/mol, energy change 64 ± 3 kJ/mol

CC(CC(C)(N)[C:1]#[N:2])[CH3:3] → C[C@H]1C[C@@](C)(N)[C:1](=[NH:2])[CH2:3]1 (rearrangement): broken C3-H4; formed C1-C3, N2-H4; barrier 397 ± 3 kJ/mol, energy change -9 ± 3 kJ/mol

CC(C)[CH2:3][C:1](C)(C#N)[NH2:2] → CC(C)[CH3:3].C[C:1](C#N)=[NH:2] (fragmentation): broken C1-C3, N2-H4; formed C3-H4; barrier 444 ± 3 kJ/mol, energy change 79 ± 3 kJ/mol

CC([CH2:2]C(C#N)[NH2:1])=[O:3] → C/C(=[CH:2]/C(C#N)[NH2:1])[OH:3] (rearrangement): broken N1-H4, C2-H5; formed N1-H5, O3-H4; barrier 216 ± 2 kJ/mol, energy change 29 ± 2 kJ/mol

C[C:2](C[CH:1](N)C#N)=[O:3] → C[C@:2]1([OH:3])C[C@@:1]1(N)C#N (rearrangement): broken C1-H4; formed C1-C2, O3-H4; barrier 294 ± 9 kJ/mol, energy change 82 ± 2 kJ/mol

N#CC(N)CC([CH3:1])=[O:2] → N#CC(N)CC(=[CH2:1])[OH:2] ([1,3] hydrogen shift): broken C1-H3; formed O2-H3; barrier 297 ± 2 kJ/mol, energy change 42 ± 2 kJ/mol

NC(CC([CH3:3])=[O:4])[C:1]#[N:2] → NC1CC(=[CH2:3])[O:4][C:1]1=[NH:2] (rearrangement): broken C3-H5; formed C1-O4, N2-H5; barrier 337 ± 2 kJ/mol, energy change 34 ± 2 kJ/mol

CC[C:1](CCl)([NH2:2])[C:3]#[N:4] → CC[C:1](CCl)=[NH:2].[C-:3]#[NH+:4] (fragmentation): broken C1-C3, N2-H5; formed N4-H5; barrier 203 ± 2 kJ/mol, energy change 157 ± 2 kJ/mol

CC[C:1](C#N)([NH2:2])[CH2:3][Cl:4] → CC[C:1](C#N)([CH2:3][NH2:2])[Cl:4] (rearrangement): broken C1-N2, C3-Cl4; formed C1-Cl4, N2-C3; barrier 226 ± 2 kJ/mol, energy change 12 ± 2 kJ/mol

CC[C:1](N)([C:2]#N)[CH2:3][Cl:4] → CC[C:1](N)([CH2:3][C:2]#N)[Cl:4] (rearrangement): broken C1-C2, C3-Cl4; formed C1-Cl4, C2-C3; barrier 237 ± 2 kJ/mol, energy change -28 ± 2 kJ/mol

CCC(C#N)([NH2:1])[CH2:2]Cl → CCC(C#N)([NH3+:1])[CH-:2]Cl ([1,3] hydrogen shift): broken C2-H3; formed N1-H3; barrier 292 ± 2 kJ/mol, energy change 273 ± 2 kJ/mol

N[C:1](C#[N:2])(CCl)[CH2:3][CH3:4] → N[C:1](=C=[NH:2])CCl.[CH2:3]=[CH2:4] (loss of ethylene): broken C1-C3, C4-H5; formed N2-H5; barrier 314 ± 2 kJ/mol, energy change 231 ± 2 kJ/mol

CC[C:1](C#N)([NH2:2])[CH2:3]Cl → CC[C:1](C#N)=[NH:2].Cl[CH3:3] (loss of chloromethane): broken C1-C3, N2-H4; formed C3-H4; barrier 445 ± 2 kJ/mol, energy change 84 ± 2 kJ/mol

N#C[C:1](N)([CH2:2]Br)[Cl:3] → N#C/[C:1](N)=[CH:2]/Br.[ClH:3] (loss of hydrogen chloride): broken C1-Cl3, C2-H4; formed Cl3-H4; barrier 154 ± 2 kJ/mol, energy change 47 ± 2 kJ/mol

N#C[C:1](CBr)([NH2:2])[Cl:3] → N#C[C:1](CBr)=[NH:2].[ClH:3] (loss of hydrogen chloride): broken C1-Cl3, N2-H4; formed Cl3-H4; barrier 156 ± 2 kJ/mol, energy change 57 ± 2 kJ/mol

N[C:1](C#[N:2])(CBr)[Cl:3] → N[C:1](=C=[N:2][Cl:3])CBr ([1,3] shift of a group): broken C1-Cl3; formed N2-Cl3; barrier 225 ± 2 kJ/mol, energy change 193 ± 2 kJ/mol

Cl[C:1](CBr)([NH2:2])[C:3]#[N:4] → Cl[C:1](CBr)=[NH:2].[C-:3]#[NH+:4] (fragmentation): broken C1-C3, N2-H5; formed N4-H5; barrier 234 ± 2 kJ/mol, energy change 136 ± 2 kJ/mol

N#[C:2][C:1](N)(Cl)[CH2:3][Br:4] → N#[C:2][CH2:3][C:1](N)(Cl)[Br:4] (rearrangement): broken C1-C2, C3-Br4; formed C1-Br4, C2-C3; barrier 258 ± 2 kJ/mol, energy change -16 ± 2 kJ/mol

N#C[C:1](Cl)([NH2:2])[CH2:3][Br:4] → N#C[C:1](Cl)([CH2:3][NH2:2])[Br:4] (rearrangement): broken C1-N2, C3-Br4; formed C1-Br4, N2-C3; barrier 265 ± 2 kJ/mol, energy change 27 ± 2 kJ/mol